Calculated reactions, lowest barriers found (gas phase, no zero-point energy; reactants and products apart; closed-shell steps only)

Reactions of C=CC(C)(O)CNN

| product | reaction energy (kcal/mol) | barrier (kcal/mol) |
|---|---|---|
| C/C=C(/C)O.C=NN | 9.3 ± 0.6 | 49.2 ± 0.6 |
| C=CC(C)(O)C=N.N | -14.3 ± 0.6 | 72.5 ± 0.6 |
| C=CC(=C)CNN.O | 13.9 ± 0.6 | 75.5 ± 0.6 |
| C=C=C(C)CNN.O | 25.0 ± 0.6 | 79.4 ± 0.6 |
| C=CC(C)=O.CNN | 10.7 ± 0.6 | 86.0 ± 0.6 |
| C=C.CC(=O)CNN | 10.6 ± 0.6 | 91.2 ± 0.6 |

Reactions of C/N=C1\N=NCOC1=O

| product | reaction energy (kcal/mol) | barrier (kcal/mol) |
|---|---|---|
| CNc1nncoc1=O | -28.9 ± 0.6 | 67.7 ± 0.6 |
| C/N=C(C=O)\N=N/C=O | 14.1 ± 0.6 | 71.0 ± 0.7 |
| C=NC1=NNCOC1=O | -11.5 ± 0.6 | 79.6 ± 0.7 |

Reactions of CC(=C=O)N1NC1C

| product | reaction energy (kcal/mol) | barrier (kcal/mol) |
|---|---|---|
| CC(=N)/N=C(/C)C=O | -47.8 ± 0.6 | 19.5 ± 2.1 |
| CC1=NC(C)NC1=O | -80.4 ± 0.6 | 23.8 ± 2.1 |
| C=CN/N=C(/C)C=O | -25.6 ± 0.6 | 39.5 ± 0.6 |
| CC1=C([O-])N2C(C)[NH+]12 | 23.7 ± 0.6 | 51.7 ± 0.6 |
| CC#CO.CC1N=N1 | 36.4 ± 0.6 | 52.3 ± 0.6 |

Reactions of C/C=C\N=O.C=c1ooc(=S)c1=C

| product | reaction energy (kcal/mol) | barrier (kcal/mol) |
|---|---|---|
| C=C1OOC([S-])=C1C[N+](=O)/C=C\C | -11.4 ± 2.2 | 2.1 ± 0.9 |
| C[C@H]1Cc2c(ooc2=S)C[C@H]1N=O | -53.9 ± 0.9 | 13.2 ± 0.9 |
| C[C@H]1Cc2ooc(=S)c2C[C@H]1N=O | -54.6 ± 0.9 | 13.6 ± 0.9 |
| C=C1OOC([S-])=C1CC(C)C=[N+]=O | -10.6 ± 2.2 | 14.7 ± 2.2 |